Isomers by computed energy, kcal/mol (gas phase, no zero-point energy; best shapes found; from a machine-learned potential, ±0.7 kcal/mol)

C[C@]12C[C@](Cl)(CO1)C(=O)N2  0.0
CC1=CC(Cl)(CO)C(=O)N1  3.7
CC1=NC(=O)C(Cl)(CO)C1  5.9
C[C@H]1C[C@](Cl)(C=O)C(O)=N1  10.5
CC1=CC(Cl)(CO)C(O)=N1  17.2
CC(/C=C(/Cl)CO)N=C=O  21.4
C=C(C)/N=C1/OC1(Cl)CO  61.5

C/N=C(/C=N/C)CO  0.0
C/N=C/C(C)=[N+](\C)[O-]  27.1
C=C(/C=N/C)N(C)O  33.0
C=N/C=C(\C)N(C)O  34.6

CN[C@H](C)[C@H]1CCNC1=N  0.0
C[C@H]1[C@H](CCN)C(=N)N1C  15.5
CN[C@H](C)[C@]1(C=N)C[C@H]1N  32.3
CNC(C)C(=C=N)CCN  33.9

CCC(=O)C=S  0.0
CCC1SC1=O  0.2
CCC(=S)C=O  0.4
CCC1OC1=S  17.1